Computed reactions, easiest found (electronic energies, gas phase; products apart; from a machine-learned potential)

CBN(C)C(=C=S)OCC
1. CBN(C)C(=C\[S-])/[O+]=C/C; ΔE = 18.7 ± 2.1 kcal/mol; barrier 35.0 ± 0.7 kcal/mol
2. C=C.CBN(C)C(=O)C=S; ΔE = -2.0 ± 0.7 kcal/mol; barrier 45.9 ± 0.7 kcal/mol
3. CBN(C)[C@@]12OCC[C@@H]1S2; ΔE = -28.2 ± 0.7 kcal/mol; barrier 52.1 ± 0.7 kcal/mol
4. CBN(C)C#CS.CC=O; ΔE = 17.9 ± 0.7 kcal/mol; barrier 56.5 ± 0.7 kcal/mol

C=C(C)[C@@H](CC)[C@@H](C)N
1. CC=N.CCC=C(C)C; ΔE = 17.0 ± 0.6 kcal/mol; barrier 50.2 ± 0.7 kcal/mol
2. CC[C@H](C1CC1)[C@@H](C)N; ΔE = 9.2 ± 0.6 kcal/mol; barrier 81.3 ± 2.1 kcal/mol
3. C.C=C(C)C(C=N)CC; ΔE = 15.0 ± 0.6 kcal/mol; barrier 85.0 ± 2.1 kcal/mol
4. C=C(C)CCC.CC=N; ΔE = 17.8 ± 0.6 kcal/mol; barrier 96.3 ± 0.7 kcal/mol

COC(N)/C=C\S
1. CO.N/C=C\C=S; ΔE = 2.6 ± 0.5 kcal/mol; barrier 20.4 ± 0.5 kcal/mol
2. CO.N=C/C=C\S; ΔE = 14.3 ± 0.5 kcal/mol; barrier 55.2 ± 0.5 kcal/mol